Addition: 6 computed examples (gas phase, no zero-point energy; relative to separate molecules; closed-shell steps only; ±0.8 kcal/mol)

(reaction energy, barrier; kcal/mol)
C=N/N=C/C.Cn1c(=S)[pH]oon1O | C/C=N/N(C)p1oon(O)n(C)c1=S | -29.0 | 44.7
B/C=C(\C)SC.CC1C=C(Cl)C1 | B[C@@H]([C@H]1C(Cl)=C[C@H]1C)[C@@H](C)SC | -13.1 | 34.8
C=C/C=C/OC.COP(=O)(O)O | C=C=CC(OC)P(O)(O)(O)OC | 44.4 | 74.3
CCCC=C=O.CNOC#CS | CCCCC(=O)C(=C=S)ONC | -51.1 | 15.4
CC(=O)OCOP(=O)(O)O.O | CC(=O)OCOP(O)(O)(O)O | 9.4 | 31.8
C=CC(=O)N=C.CC/C=C(/C)F | C=NC(=O)CCC(C)(F)/C=C/C | -26.3 | 31.3